Computed barriers and reaction energies (gas phase, electronic energies; from a machine-learned potential)

reactant: CO[CH:1]1S[S:2]1
product: CO[CH:1]=S=[S:2]
bonds: broken C1–S2
barrier: 32.2 ± 2.0 kcal/mol
reaction energy: 4.8 ± 0.3 kcal/mol

reactant: CO[CH:1]1[S:2][S:3]1
product: CO[C:1]([SH:2])=[S:3]
bonds: broken C1–H4, S2–S3; formed S2–H4
barrier: 51.8 ± 2.0 kcal/mol
reaction energy: -14.0 ± 0.4 kcal/mol

reactant: O(C1[S:2][S:3]1)[CH3:1]
product: [O+](C([S-:2])[SH:3])=[CH2:1]
bonds: broken C1–H4, S2–S3; formed S3–H4
barrier: 62.0 ± 2.1 kcal/mol
reaction energy: 57.8 ± 2.1 kcal/mol